Easiest reactions found, calculated (gas phase, electronic energies; products apart; from a machine-learned potential, ±0.4 kcal/mol)

CC/C=C(O)/C(O)=C/O
- CC[C@H]1C(O)=C(O)[C@@H]1O: barrier 38.6 kcal/mol, ΔE 10.5 kcal/mol  (ring closure (ring of 4))
- CCC/C(O)=C(\O)C=O: barrier 40.5 kcal/mol, ΔE -12.8 kcal/mol
- CCCC(=O)/C(O)=C/O: barrier 57.1 kcal/mol, ΔE -17.4 kcal/mol  ([1,3] hydrogen shift)
- C.C=CC(=O)/C(O)=C/O: barrier 60.8 kcal/mol, ΔE 5.0 kcal/mol  (loss of methane)
- C/C=C\C(O)=C(\O)CO: barrier 71.1 kcal/mol, ΔE 2.4 kcal/mol  ([1,5] hydrogen shift)